[3,3] sigmatropic shift, calculated (gas phase, electronic energies; closed-shell steps only; machine-learned potential)

barrier, reaction energy in kJ/mol
C=C1CC(=C=O)OC(OC)C1 → C=C1COC#COC(OC)C1: 332 ± 2, +242 ± 2
C[C@@H]1C=CO[C@]1(S)N=O → C[C@H]1C(S)=NO[C@@H]1C=O: 173 ± 9, -110 ± 3
C=CC(C(=O)C=O)P1CC1 → O=C=COC/C=C/P1CC1: 234 ± 3, +128 ± 3
C=C=C=COC(C)=N → C#CC(=C)NC(C)=O: 160 ± 2, -111 ± 2
C=CC(O)(C#CO)O/C=C/O → C=CC(O)=C=C(O)C(O)C=O: 79 ± 2, -141 ± 2
CSC#CC(C)(C)C(O)=C=S → CSC(=C=C(C)C)SC#CO: 159 ± 3, +64 ± 3
CC(/C=C/CS)O/N=C/N → C/C=C\[C@@H](CS)[C@@H](N)N=O: 192 ± 3, +50 ± 3
C=C(C)CC(=O)/N=C(/C)Br → C=C(C)CC(C)(Br)N=C=O: 115 ± 3, -29 ± 3
C=CCO/C(C)=C/C → C=CCC(C)C(C)=O: 120 ± 1, -90 ± 1
C=C=C(SC)C(=O)C#CBr → CSC#CCC(Br)=C=C=O: 130 ± 3, -29 ± 3
C=C=C(CNC)C(Cl)C=C → CNCC#CCC/C=C\Cl: 151 ± 3, -6 ± 3
CC(=O)/C=C(/[O-])COc1ccccc1 → C=C([O-])[C@@H](C(C)=O)[C@H]1C=CC=CC1=O: 221 ± 2, +101 ± 2